Easiest reactions found, calculated (gas phase, no zero-point energy; products apart; machine-learned potential, ±9 kJ/mol)

Reactant: N=CC(CF)N=S
Product: C#N.FC/C=N/S
Barrier: 98 kJ/mol
Reaction energy: -34 kJ/mol

Reactant: N=CC(CF)N=S
Product: N=CS/N=C/CF
Barrier: 200 kJ/mol
Reaction energy: -89 kJ/mol

Reactant: N=CC(CF)N=S
Product: N=C/C(CF)=N/S
Barrier: 219 kJ/mol
Reaction energy: -89 kJ/mol